Computed reactions and their energies (gas phase, no zero-point energy; reactants and products apart; closed-shell steps only)

Reactions of CBC/C(=C/C)SC
- C=C(SC)C(C)BC: reaction energy +7 ± 2 kJ/mol  ([1,3] shift of a group)
- B=C.C/C=C(/C)SC: reaction energy +204 ± 2 kJ/mol
- C.C=CC(=S)CBC: reaction energy +57 ± 2 kJ/mol  (loss of methane)

---

Reactions of CCCN(O)CON
- CCCN(O)C[NH2+][O-]: reaction energy +48 ± 2 kJ/mol  ([1,2] shift of a group)
- CC/C=N/CON.O: reaction energy -102 ± 2 kJ/mol  (loss of water)
- CC/C=N\CON.O: reaction energy -82 ± 2 kJ/mol  (loss of water)
- CCC/N=C/ON.O: reaction energy -136 ± 2 kJ/mol  (loss of water)
- C=NCCC.N=O.O: reaction energy +22 ± 9 kJ/mol
- C=C.CN(O)CON: reaction energy +116 ± 2 kJ/mol  (loss of ethylene)
- CCN(CO)CON: reaction energy -120 ± 2 kJ/mol

---

Reactions of C=N/C=C/C#N.CCSSCCl
- C=NC(C=C=N)CCSSCCl: reaction energy +20 ± 4 kJ/mol  (addition)